[1,4] shift of a group, calculated barrier and reaction energy (gas phase, no zero-point energy; closed-shell steps only)

barrier, reaction energy in kcal/mol
- B[C@]12C[C@H](S[C@H]1F)S2 → F[C@@H]1[S+]=CC[C@@]12[BH2-]S2: 21 ± 1, 13 ± 1
- C=C(F)N(C)N1CC1 → C[N+]1=C(F)CCC[N-]1: 50 ± 1, -17 ± 1
- CC1=C[C]OC1(Br)CCl → Cc1cc(Br)oc1CCl: 49 ± 2, -50 ± 1
- C=N/C(=N\C)C(=O)OC → C=NC(C(=O)[O-])=[N+](C)C: 59 ± 1, 1 ± 1